Isomers, calculated energies in kcal/mol (gas phase, electronic energies; best shapes found; from a machine-learned potential, ±0.5 kcal/mol)

isomer,energy
C[C@]12S[C@H]1C2=O,0
COC1=CC1=S,9
COC#CC=S,14
COC1=C2SC12,47

isomer,energy
CCC(=O)[C@H](C)[C@H](C)SC,0
CC/C(O)=C(\C)C(C)SC,10
C/C=C(/O)[C@H](C)[C@H](C)SC,13